Easiest reactions found, calculated (electronic energies, gas phase)

reaction, barrier, reaction energy (kcal/mol)
CC/C(=C/Cl)C/C=C\S>>CCC1(CCl)CC=CS1,43 ± 1,-21 ± 1
CC/C(=C/Cl)C/C=C\S>>CC[C@@H]1C[C@@H](C=S)[C@@H]1Cl,48 ± 2,+2 ± 1
CC/C(=C/Cl)C/C=C\S>>CC[C@@H]1CC=CS[C@@H]1Cl,53 ± 2,-20 ± 1